Easiest reactions found, calculated (gas phase, no zero-point energy; products apart; closed-shell steps only)

reaction, reaction energy, barrier (kcal/mol)
CC1CNN=C1F -> CC1=C(F)[N-][NH2+]C1 | 38.3 ± 0.5 | 58.9 ± 0.5
CC1CNN=C1F -> C=[NH+][N-]/C(F)=C/C | 33.2 ± 0.5 | 63.4 ± 0.5
CC1CNN=C1F -> CC1CN=[NH+][C-]1F | 31.0 ± 0.5 | 70.9 ± 0.5
CC1CNN=C1F -> C.FC1=CCN=N1 | 21.8 ± 0.5 | 85.4 ± 0.5
CC1CNN=C1F -> C[C@H]1CN=N[C@@H]1F | 2.8 ± 0.5 | 106.7 ± 2.1
O=C1N=C=N[C@H]2C[C@H]2O1 -> O=C=NC1=NC1CC=O | -11.3 ± 0.6 | 25.6 ± 0.7
O=C1N=C=N[C@H]2C[C@H]2O1 -> C=CC=O.N#CN=C=O | -17.0 ± 0.6 | 40.0 ± 0.7
O=C1N=C=N[C@H]2C[C@H]2O1 -> N#CNC(=O)OC1C=C1 | -1.9 ± 0.6 | 51.8 ± 0.6
O=C1N=C=N[C@H]2C[C@H]2O1 -> O=C(O)N=C=NC1C=C1 | 2.1 ± 0.6 | 70.6 ± 0.7
O=C1N=C=N[C@H]2C[C@H]2O1 -> C=C1COC(=O)N=C=N1 | -12.6 ± 0.6 | 72.5 ± 0.6